Calculated reactions, lowest barriers found (gas phase, no zero-point energy; products apart; closed-shell steps only)

**C=C1N=C(C(C)=O)C(CF)O1**
1. C=C=NC(C(C)=O)C(=O)CF; activation energy 65.2 ± 0.8 kcal/mol, ΔE = 22.8 ± 0.8 kcal/mol
2. C=c1nc(C(C)=O)c(=C)o1.F; activation energy 65.6 ± 0.8 kcal/mol, ΔE = 6.0 ± 0.8 kcal/mol  (loss of hydrogen fluoride)
3. CC(=O)/N=C(\C=C\F)C(C)=O; activation energy 68.5 ± 0.8 kcal/mol, ΔE = -0.6 ± 0.8 kcal/mol
4. CC(=O)/C(=C/CF)N1CC1=O; activation energy 68.9 ± 2.2 kcal/mol, ΔE = 30.3 ± 0.8 kcal/mol  ([3,3] sigmatropic shift)
5. CC(=O)c1nc(C)oc1CF; activation energy 71.7 ± 0.8 kcal/mol, ΔE = -20.0 ± 0.8 kcal/mol  ([1,5] hydrogen shift)
6. C=C=N/C(C(C)=O)=C(\O)CF; activation energy 77.5 ± 0.8 kcal/mol, ΔE = 22.6 ± 0.8 kcal/mol
7. C=C1N[C@@]2(C(C)=O)[C@H](F)[C@H]2O1; activation energy 87.6 ± 0.8 kcal/mol, ΔE = 27.6 ± 0.8 kcal/mol
8. C#C/N=C(/C(C)=O)C(O)CF; activation energy 92.8 ± 0.8 kcal/mol, ΔE = 38.8 ± 0.8 kcal/mol